[1,3] hydrogen shift: 11 computed examples (electronic energies, gas phase; closed-shell steps only; ±0.6 kcal/mol)

(reaction energy; kcal/mol)
- CN/C(S)=C(/C)CS → C[NH2+]/C([S-])=C(/C)CS: 11.6
- NC(=O)CCc1ccccc1 → N=C(O)CCc1ccccc1: 12.3
- CS(=O)c1cc(C#N)on1 → [CH2-][S+](O)c1cc(C#N)on1: 29.6
- CS(=O)c1cc(C(F)(F)F)on1 → [CH2-][S+](O)c1cc(C(F)(F)F)on1: 29.4
- CS(=O)CC(N)=O → [CH2-][S+](O)CC(N)=O: 30.4
- C=NC(C)=C=C(C)S → C=N/C(C)=C\C(=C)S: -11.5
- CC(S)(/C=C/O)CO → CC(S)(CO)CC=O: -7.9
- C=C(C)c1cc(S(C)(=O)=O)no1 → C=C(C)c1cc(S(=C)(=O)O)no1: 48.4
- CS(=O)(=O)c1cc(N)no1 → CS(=O)(=O)c1cc(=N)[nH]o1: 20.8
- C=C/C(N)=C/OC(C)O → C=[C-]/C([NH3+])=C/OC(C)O: 75.0
- CNCCC1NCC1=O → CNCCC1NC=C1O: 16.9